Computed reactions, easiest found (electronic energies, gas phase; relative to separate molecules; products apart, ions in contact; closed-shell steps only)

product, barrier, reaction energy (kJ/mol)

Start: CC(=O)N[C@H]1C=C[C@H](O)C=C1
C/C(O)=N\[C@H]1C=C[C@H](O)C=C1	194 ± 3	61 ± 3
CC(=O)N[C@@H]1[C@H]2C=C(O)C[C@H]21	285 ± 3	34 ± 3
CC(=O)N1[C@@H]2C=C[C@@H](O)C[C@@H]21	322 ± 3	76 ± 3
CC1=N[C@@H]2C=C[C@@H](O)C[C@@H]2O1	331 ± 3	1 ± 3
CC(=O)NC1=CCC(O)C=C1	465 ± 9	-11 ± 3

---

Start: C/C(=C(/C)C(C)(N)O)N(C)N
CC(=O)/C(C)=C(\C)N(C)N.N	159 ± 3	6 ± 3
CC(=N)/C(C)=C(\C)N(C)N.O	200 ± 3	33 ± 3
C/N=C(\C)[C@@]1(C)C[C@]1(N)O.N	355 ± 3	-37 ± 3

---

Start: C=C(N)CCN.N=CCC1C=C1
N=CC[C@@H]1C[C@H]1CC(=N)CCN	71 ± 4	-216 ± 4

---

Start: CC[C@H]1C=C[C@@H](C#N)C=C1
CC[C@@H]1[C@@H]2C=C(C#N)C[C@@H]21	250 ± 3	25 ± 3
CCC1=C[C@@H]2[C@H](C#N)[C@@H]2C1	259 ± 3	20 ± 3
C#N.CCC1C=C=CC=C1	371 ± 3	288 ± 3

---

Start: CC(=O)O[C@H]1C=C[C@@H](CC#N)C=C1
CC(=O)OC1=C[C@H]2[C@@H](C1)[C@H]2CC#N	279 ± 4	45 ± 4
CC(=O)O.N#CCC1C=C=CC=C1	287 ± 4	237 ± 4
CC(=O)O[C@@H]1C=C[C@@H]2[C@@H](C#N)[C@@H]2C1	344 ± 9	21 ± 4

---

Start: S=C1C=CNCNP1S
[S-]P1NC[NH+]=CC=C1S	41 ± 3	25 ± 3
S=C1C=CNC[NH2+]P1[S-]	126 ± 3	63 ± 3
S=C1CC2NCNP1S2	145 ± 3	-28 ± 3
S=C=CCNCNP=S	195 ± 3	54 ± 3
S=C/C=C\NCNP=S	225 ± 3	-26 ± 3
C=NP(S)C(=S)CC=N	235 ± 3	84 ± 3
C=NP(S)C(=S)/C=C\N	252 ± 3	45 ± 3
SC1=CC=NCNP1S	311 ± 3	17 ± 3

---

Start: C/C(Cl)=C/C(=O)C#CO
C/C(Cl)=C/C(O)=C=C=O	140 ± 3	-82 ± 3
C/C(Cl)=C/C(=O)C=C=O	247 ± 3	-153 ± 3
CC(Cl)=C=C(O)C#CO	264 ± 3	105 ± 3

---

Start: CN(C)[C@H]1C=C[C@@H](Cl)C=C1
C=NC.ClC1C=CC=CC1	203 ± 3	56 ± 3
CN(C)C1=CC(Cl)C=CC1	212 ± 3	-27 ± 3
CN(C)[C@@H]1[C@H]2C=C(Cl)C[C@H]21	287 ± 3	35 ± 3

---

Start: COC(=O)C/[O+]=C\CCO
C/[O+]=C1/COC(CCO)O1	10 ± 2	-28 ± 2
C/[O+]=C1/CO1.O=CCCO	209 ± 2	176 ± 2

---

Start: C/N=C/C/C(C)=C(\Cl)Br
CC1=C(Br)N(C)C(Cl)C1	190 ± 3	-70 ± 3

---

Start: C/C=C(\O)C(O)C(C)=S
C[C@@H]1C(=O)[C@H](O)[C@]1(C)S	158 ± 3	-7 ± 3
C/C=C(\O)[C@@H]1O[C@@]1(C)S	215 ± 3	63 ± 3

---

Start: CC1=C=NCC=C1N
C=C/C(N)=C(/C)C#N	34 ± 3	-211 ± 2
CC1=C(N)C2CN=C12	172 ± 2	84 ± 2
CC1=C(N)CC=N[C]1	184 ± 2	17 ± 2
Cc1cnccc1N	219 ± 2	-320 ± 2